Computed reactions, easiest found (electronic energies, gas phase; reactants and products apart; closed-shell steps only)

Reactions of C#[N+][O-].CSC(=O)CCC(=O)O

| product | barrier (kJ/mol) | reaction energy (kJ/mol) |
|---|---|---|
| CS/C=N\OC(=O)CCC(=O)O | 83 ± 4 | -136 ± 4 |
| C#N.CS(=O)C(=O)CCC(=O)O | 198 ± 4 | -111 ± 4 |

Reactions of C#[N+][O-].CSC(=O)CC#N

| product | barrier (kJ/mol) | reaction energy (kJ/mol) |
|---|---|---|
| CS/C=N\OC(=O)CC#N | 75 ± 3 | -135 ± 3 |
| C#N.CS(=O)C(=O)CC#N | 202 ± 3 | -101 ± 3 |

Reactions of C#[N+][O-].CSC(=O)CC1CO1

| product | barrier (kJ/mol) | reaction energy (kJ/mol) |
|---|---|---|
| C/[S+]=C(/CC1CO1)O/C=N\[O-] | 169 ± 3 | +160 ± 9 |

Reactions of C#[N+][O-].CSC(=O)CP(C)C

| product | barrier (kJ/mol) | reaction energy (kJ/mol) |
|---|---|---|
| CS/C=N\OC(=O)CP(C)C | 78 ± 3 | -133 ± 3 |
| C#N.CP(C)CC(=O)S(C)=O | 211 ± 3 | -108 ± 3 |

Reactions of C#[N+][O-].CSC(=O)CC(F)(F)F

| product | barrier (kJ/mol) | reaction energy (kJ/mol) |
|---|---|---|
| CSC1(CC(F)(F)F)OC=NO1 | 88 ± 4 | -103 ± 4 |
| C#N.CS(=O)C(=O)CC(F)(F)F | 202 ± 4 | -103 ± 4 |

Reactions of C#[N+][O-].CSC(=O)CC=O

| product | barrier (kJ/mol) | reaction energy (kJ/mol) |
|---|---|---|
| CSC(=O)CC1OC=NO1 | 60 ± 3 | -154 ± 3 |
| CSC(=O)CC=O.[C-]#[N+]O | 169 ± 3 | +61 ± 3 |
| C#N.CS(=O)C(=O)CC=O | 202 ± 3 | -110 ± 3 |

Reactions of C#[N+][O-].CSC(=O)CC(C)=O

| product | barrier (kJ/mol) | reaction energy (kJ/mol) |
|---|---|---|
| CSC(=O)CC1(C)OC=NO1 | 65 ± 3 | -149 ± 3 |

Reactions of C#[N+][O-].COCC(=O)SC

| product | barrier (kJ/mol) | reaction energy (kJ/mol) |
|---|---|---|
| CSC(=O)COC/C=N\O | 231 ± 3 | -140 ± 3 |

Reactions of CSC(=O)CBr.c1ccoc1

| product | barrier (kJ/mol) | reaction energy (kJ/mol) |
|---|---|---|
| CS[C@]1(CBr)O[C@@H]2C=C[C@H]1O2 | 141 ± 3 | +64 ± 3 |
| CS/C(=C/Br)OC1CC=CO1 | 200 ± 3 | +65 ± 3 |
| CS/C(=C/Br)OC1C=COC1 | 201 ± 3 | +88 ± 3 |
| CS[C@H]1OC=C[C@H]1C(=O)CBr | 209 ± 3 | +8 ± 3 |

Reactions of CSC(=O)CC(N)=O.c1ccoc1

| product | barrier (kJ/mol) | reaction energy (kJ/mol) |
|---|---|---|
| CSC(=O)/C=C(\N)OC1CC=CO1 | 188 ± 4 | +36 ± 4 |
| CSC(=O)CC(=N)OC1CC=CO1 | 202 ± 4 | +49 ± 4 |
| CSC(=O)CC(=O)c1ccco1.N | 283 ± 4 | +33 ± 4 |

Reactions of C#CCC(=O)SC.c1ccoc1

| product | barrier (kJ/mol) | reaction energy (kJ/mol) |
|---|---|---|
| CSC(=O)CC1=C[C@H]2C=C[C@@H]1O2 | 114 ± 4 | -63 ± 4 |

Reactions of CSC(=O)CC(F)(F)F.c1ccoc1

| product | barrier (kJ/mol) | reaction energy (kJ/mol) |
|---|---|---|
| CS[C@]1(CC(F)(F)F)O[C@H]2C=C[C@@H]1O2 | 148 ± 4 | +60 ± 4 |
| CS/C(=C/C(F)(F)F)OC1C=COC1 | 197 ± 4 | +95 ± 4 |
| CS/C(=C/C(F)(F)F)OC1CC=CO1 | 200 ± 4 | +73 ± 4 |
| CS[C@H]1OC=C[C@H]1C(=O)CC(F)(F)F | 211 ± 4 | +6 ± 4 |
| CSC(=O)[C@H]([C@@H]1C=CCO1)C(F)(F)F | 227 ± 4 | -10 ± 4 |
| C[C@H]1C=C[C@@H](SC(=O)CC(F)(F)F)O1 | 305 ± 4 | -26 ± 4 |
| CSC(O)(CC(F)(F)F)c1ccco1 | 310 ± 4 | -22 ± 4 |